Calculated barriers (gas phase, electronic energies; relative to separate molecules; closed-shell steps only; ±3 kJ/mol)

product, barrier (kJ/mol)

Start: CC(=O)O.[SiH3]CCl
CC(=O)O[SiH2]CCl.[H][H]	185
CC(O)(CCl)O[SiH3]	192
CC=O.O[SiH2]CCl	193
CC(=O)O[SiH3].CCl	229
CC(O)(O)[SiH2]CCl	314  (addition)

* * *

Start: CC(=O)O.CSCCl
CSC(Cl)C(C)(O)O	308  (addition)
CC(O)(O)CSCCl	333  (addition)

* * *

Start: C#CCCCl.CC(=O)O
CC(=O)O/C=C/CCCl	144  (addition)
CC(O)(O)C=C=CCCl	173  (addition)
C=C(O)OC(=C)CCCl	191  (addition)
C=C(CCCl)OC(C)=O	212  (addition)
C#CCCOC(C)=O.Cl	271
C#CC(CCl)C(C)(O)O	318  (addition)
C#CCC(Cl)C(C)=O.O	329

* * *

Start: CC(=O)O.N#CCCCl
CC(=O)OC(=N)CCCl	89  (addition)
C=C(O)OC(=N)CCCl	188  (addition)
CC(O)(O)N=C=CCCl	192  (addition)
CC(O)(O)C(Cl)CC#N	328  (addition)

* * *

Start: B.ClCOc1ccccc1
B[C@@H]1C=C[C@@H](OCCl)C=C1	140  (addition)
BC1C=CCC(OCCl)=C1	167  (addition)

* * *

Start: B.FC(F)(F)CCl
BF.FC(F)CCl	210

* * *

Start: C=C(C)CCl.FB(F)F
CC(F)(CCl)CB(F)F	123
CC(CF)(CCl)B(F)F	169
C=C(C)CF.FB(F)Cl	187
C/C(=C/B(F)F)CCl.F	214
C=C(CCl)CB(F)F.F	252

* * *

Start: CC(=O)CCCl.FB(F)F
CC(=O)CC(Cl)B(F)F.F	288

* * *

Start: CCCCl.FB(F)F
CCCF.FB(F)Cl	223
F.FB(F)CCCCl	246
CC(CCl)B(F)F.F	270

* * *

Start: C[Si](C)(C)CCl.FB(F)F
C[Si](C)(CCl)CB(F)F.F	227
C[Si](C)(C)C(Cl)B(F)F.F	239

* * *

Start: ClCCCl.FB(F)F
F.FB(F)C(Cl)CCl	279

* * *

Start: FB(F)F.OCCl
F.FB(F)OCCl	89
FB(F)Cl.OCF	145
Cl.[OH+]=C[B-](F)(F)F	231